Computed activation energies (gas phase, electronic energies; ±0.7 kcal/mol)

Reactions of N[Si@@H]1C(S)=NC(=C=S)[C@H]1Br
* N[Si@@H]1C(=S)NC(=C=S)[C@H]1Br, barrier 31 kcal/mol
* [NH2+]=[Si]=C(S)[N-]/C(C=S)=C/Br, barrier 57 kcal/mol
* N[Si@H]1[C@H](Br)C2=N[C@@]1(S)C2=S, barrier 63 kcal/mol
* N[Si@H]1C(Br)=C(C#[S+])[N-][C@@H]1S, barrier 66 kcal/mol